Isomers by computed energy, kJ/mol (gas phase, no zero-point energy; best shapes found; machine-learned potential)

isomer,energy
C=C=NC(F)(CC#N)N=O,0
C=C=[N+]=C1CN([O-])C(F)=N1,4 ± 9
C=C1CC(/N=C(/F)N=O)=N1,72 ± 9
C=C=NC(=C)/N=C(/F)N=O,93 ± 9
C#C/N=C(C)/N=C(/F)N=O,109 ± 9

isomer,energy
C=C(CCCl)N=C=CCl,0
C#C/N=C(\CCl)CCCl,12 ± 3
C=C1C(CCl)C[C]N1Cl,118 ± 3
C#CN(Cl)C(=C)CCCl,159 ± 3
ClCCC1=[N+](Cl)[C-]=CC1,193 ± 3

isomer,energy
CC1SN(CO)C1=O,0
CC1SCN(O)C1=O,46 ± 2
C=CC(=O)N(O)CS,122 ± 2
CC(C=O)S/C=N/O,129 ± 2
CC1=C(O)N(O)CS1,132 ± 2

isomer,energy
C=C(CF)C(=O)/N=N/F,0
O=C(/N=N/F)C1(F)CC1,29 ± 3
F/N=N/C(OF)=C1CC1,446 ± 3